Calculated barriers (electronic energies, gas phase; relative to separate molecules)

**CC1=C2[C@@H]1[C@@H]2O.FC1[BH2-][OH+]1**
→ CC1=CC(O)C1.FC1BO1: barrier -0.08 ± 0.03 eV

**C#CN(C(=O)O)c1ccc(C#N)cc1**
→ N#Cc1ccc(-[n+]2[c-]coc2O)cc1: barrier 1.41 ± 0.04 eV  (ring closure (ring of 5))
→ C=C=Nc1ccc(C#N)cc1.O=C=O: barrier 1.64 ± 0.04 eV  (loss of carbon dioxide)

**N#C[C@@H]1[C@@H]2C=CN12**
→ N#CC1C=CC=N1: barrier 1.16 ± 0.09 eV  (ring opening)
→ C1=C[C@H]2N=C[C@H]2N=1: barrier 2.12 ± 0.09 eV  ([3,3] sigmatropic shift)
→ C1=CN2C=CC2N=1: barrier 2.64 ± 0.09 eV  ([3,3] sigmatropic shift)

**O=C(O)Nc1ccco1**
→ Nc1ccco1.O=C=O: barrier 2.04 ± 0.03 eV  (loss of carbon dioxide)
→ OC(O)=Nc1ccco1: barrier 2.18 ± 0.03 eV  ([1,3] hydrogen shift)
→ O.O=C=Nc1ccco1: barrier 2.46 ± 0.03 eV  (loss of water)
→ N=C=CCC=O.O=C=O: barrier 3.30 ± 0.03 eV  (loss of carbon dioxide)
→ O=C(O)/N=C1/CC=CO1: barrier 3.53 ± 0.03 eV  ([1,3] hydrogen shift)
→ C=C=CC(=O)NC(=O)O: barrier 3.69 ± 0.03 eV

**CO[C@@H](O)C[C@H](N)CO**
→ CO.NC(CO)CC=O: barrier 1.99 ± 0.03 eV  (loss of methanol)
→ CO/C=C/C(N)CO.O: barrier 3.00 ± 0.03 eV  (loss of water)
→ C=O.COC(O)CCN: barrier 4.58 ± 0.03 eV  (loss of formaldehyde)
→ COC(C)O.N=CCO: barrier 4.67 ± 0.03 eV

**C[C@@H]1N[C@H](Cl)COC(Cl)=C1Br**
→ CC1N=CCOC(Cl)=C1Br.Cl: barrier 1.02 ± 0.03 eV  (loss of hydrogen chloride)
→ C=C(Cl)NC(C)/C(Br)=C(\O)Cl: barrier 3.25 ± 0.03 eV
→ C/C=N/C(Cl)CO/C(Cl)=C/Br: barrier 3.30 ± 0.03 eV
→ C=C/C(Br)=C(/Cl)OCC(N)Cl: barrier 3.45 ± 0.03 eV

**C=C/C(=C/SP)[SiH](C)C=C**
→ C=C[Si@@H](C)/C(=C/C)[C@@H]1PS1: barrier 1.90 ± 0.03 eV

**O=C(O)Nc1ccccc1**
→ Nc1ccccc1.O=C=O: barrier 1.99 ± 0.03 eV  (loss of carbon dioxide)
→ OC(O)=Nc1ccccc1: barrier 2.19 ± 0.03 eV  ([1,3] hydrogen shift)
→ O.O=C=Nc1ccccc1: barrier 2.45 ± 0.03 eV  (loss of water)
→ O=C(O)/N=C1\C=CC=CC1: barrier 3.58 ± 0.03 eV  (hydrogen shift)
→ O=C(O)/N=C1/C=CC=CC1: barrier 3.72 ± 0.03 eV
→ O[C@@H]1N=C2C=CC=C[C@@H]2O1: barrier 4.56 ± 0.09 eV